Lowest calculated barriers found (gas phase, electronic energies; relative to the pair in contact; products in contact)

**COC/C=C\C=O.[F-]**

| product | barrier (kJ/mol) | reaction energy (kJ/mol) |
|---|---|---|
| COCC(F)/C=C/[O-] | 28 ± 3 | -19 ± 2 |


**O=C/C=C\CCl.[F-]**

| product | barrier (kJ/mol) | reaction energy (kJ/mol) |
|---|---|---|
| F.[O-]C=C=CCCl | 9 ± 2 | 5 ± 2 |
| [O-]C(F)/C=C\CCl | 9 ± 2 | -24 ± 2 |
| C=C=CC=O.F.[Cl-] | 58 ± 2 | -78 ± 2 |


**O=C/C=C\c1ccncc1.[F-]**

| product | barrier (kJ/mol) | reaction energy (kJ/mol) |
|---|---|---|
| [O-]/C=C/C(F)c1ccncc1 | 23 ± 3 | -11 ± 3 |
| O=CC(F)C=C1C=C[N-]C=C1 | 40 ± 3 | 25 ± 3 |
| O=C/C=C\C1=CC(F)[N-]C=C1 | 73 ± 3 | 62 ± 3 |


**O=C/C=C/c1ccc(Cl)cc1.[F-]**

| product | barrier (kJ/mol) | reaction energy (kJ/mol) |
|---|---|---|
| [O-]C(F)/C=C/c1ccc(Cl)cc1 | 52 ± 4 | 29 ± 4 |


**NC/C=C/C=O.[F-]**

| product | barrier (kJ/mol) | reaction energy (kJ/mol) |
|---|---|---|
| F.N/C=C\C=C\[O-] | 20 ± 2 | -17 ± 2 |
| NC/C=C/C([O-])F | 86 ± 2 | 26 ± 2 |


**O=C/C=C/c1ccccc1.[F-]**

| product | barrier (kJ/mol) | reaction energy (kJ/mol) |
|---|---|---|
| [O-]/C=C/C(F)c1ccccc1 | 40 ± 3 | 17 ± 3 |
| [O-]C(F)/C=C/c1ccccc1 | 48 ± 3 | 26 ± 3 |
| [O-]/C=C\C(F)c1ccccc1 | 78 ± 3 | 18 ± 3 |
| O=C/C=C/C=C1C=CC=C1.[F-] | 453 ± 3 | 131 ± 3 |


**O=C/C=C/CCl.[F-]**

| product | barrier (kJ/mol) | reaction energy (kJ/mol) |
|---|---|---|
| [O-]C(F)/C=C/CCl | 44 ± 2 | 16 ± 2 |


**O=C/C=C\c1cccs1.[F-]**

| product | barrier (kJ/mol) | reaction energy (kJ/mol) |
|---|---|---|
| [O-]/C=C/C(F)c1cccs1 | 14 ± 3 | -9 ± 3 |


**O=C/C=C\C(F)(F)F.[F-]**

| product | barrier (kJ/mol) | reaction energy (kJ/mol) |
|---|---|---|
| O=CC(F)[CH-]C(F)(F)F | 48 ± 3 | 34 ± 3 |
| C=CC(F)(F)F.[C-]#[O+].[F-] | 123 ± 3 | 7 ± 3 |


**O=C/C=C\F.[O-]O**

| product | barrier (kJ/mol) | reaction energy (kJ/mol) |
|---|---|---|
| O=C/C=[C-]\F.OO | 12 ± 2 | -1 ± 2 |


**COC/C=C\C=O.[OH-]**

| product | barrier (kJ/mol) | reaction energy (kJ/mol) |
|---|---|---|
| COC/[C-]=C\C=O.O | 20 ± 1 | 7 ± 1 |


**O=C/C=C/CCl.[OH-]**

| product | barrier (kJ/mol) | reaction energy (kJ/mol) |
|---|---|---|
| C=C=CC=O.O.[Cl-] | 8 ± 2 | -78 ± 2 |
| O.[O-]C=C=CCCl | 31 ± 2 | -9 ± 2 |
| C=CC=C=O.O.[Cl-] | 66 ± 2 | -169 ± 2 |